[R]C=C with methylborane (addition): computed barriers for 7 substituents R (gas phase, electronic energies; relative to separate molecules; lowest routes found; ±0.6 kcal/mol)

R = trifluoromethyl: BC.C=CC(F)(F)F → CBCCC(F)(F)F

barrier, reaction energy (kcal/mol)
- 4-aminophenyl  -5.3  -31.0
- phenyl  -4.2  -32.1
- hydroxymethyl  -3.8  -34.2
- dihydroxyboryl  -2.2  -30.3
- trifluoromethyl  -1.2  -38.8
- acetyl  -1.0  -32.6
- methylsulfonyl  0.2  -38.6